Calculated reaction path (gas phase, electronic energies; from a machine-learned potential, ±0.02 eV)

C=C/C(=C\N)CO → C/C=C(\C=N)CO ([1,5] hydrogen shift)

Reactant (Å):
C 0.47 -1.77 1.25
C 0.89 -0.67 0.62
C 0.16 0.10 -0.39
C -1.18 0.25 -0.43
N -2.11 -0.34 0.41
C 0.99 0.84 -1.40
O 1.80 1.85 -0.80
H -0.47 -2.25 1.03
H 1.11 -2.26 1.98
H 1.88 -0.29 0.84
H -1.62 0.86 -1.21
H -2.96 0.17 0.52
H -1.74 -0.66 1.29
H 1.70 0.17 -1.89
H 0.34 1.27 -2.17
H 1.21 2.41 -0.29

Transition state (Å), 1.33 eV above it:
C 0.08 -1.48 1.43
C 0.79 -0.66 0.52
C 0.18 0.01 -0.54
C -1.21 0.21 -0.47
N -1.99 -0.47 0.35
C 0.99 0.83 -1.50
O 1.92 1.71 -0.86
H -0.45 -2.34 1.01
H 0.58 -1.72 2.36
H 1.81 -0.38 0.74
H -1.62 1.05 -1.03
H -2.86 0.01 0.54
H -1.15 -0.89 1.30
H 1.61 0.19 -2.13
H 0.32 1.39 -2.15
H 1.42 2.23 -0.23

Product (Å), at 0.08 eV:
C 0.01 -1.22 1.74
C 0.68 -0.45 0.65
C 0.09 0.15 -0.39
C -1.36 0.14 -0.67
N -2.14 -0.79 -0.29
C 0.89 0.95 -1.40
O 2.23 1.17 -1.04
H 0.05 -2.29 1.53
H 0.54 -1.06 2.68
H 1.75 -0.36 0.71
H -1.72 0.99 -1.26
H -3.09 -0.59 -0.59
H -1.03 -0.96 1.85
H 0.93 0.42 -2.35
H 0.38 1.90 -1.59
H 2.24 1.69 -0.23

Changing bonds at start, saddle and product (Å; atoms numbered as listed): N5–H13 1.01, 1.34, 2.41; C1–H13 2.47, 1.37, 1.09